Lowest calculated barriers found (gas phase, no zero-point energy; reactants and products apart; closed-shell steps only; from a machine-learned potential)

Reactions of CC/C(C)=N/[C@H](C)[C@@H](C)O
- C/C=N/C(C)CC.CC=O: ΔE = 73 ± 3 kJ/mol, Ea = 230 ± 3 kJ/mol  (loss of acetaldehyde)
- C/C=C(C)/N=C(\C)CC.O: ΔE = 55 ± 3 kJ/mol, Ea = 321 ± 3 kJ/mol  (loss of water)
- C.CC/C(C)=N/C(C)=C\O: ΔE = 76 ± 3 kJ/mol, Ea = 464 ± 3 kJ/mol  (loss of methane)

---

Reactions of CCC1=CCSN(C=N)C1
- CC/C(=C/C=S)C/N=C\N: ΔE = 26 ± 3 kJ/mol, Ea = 220 ± 3 kJ/mol
- CC/C(=C/C=S)C/N=C/N: ΔE = 19 ± 3 kJ/mol, Ea = 236 ± 3 kJ/mol
- C/C=C1/CN2SC[C@H]1[C@@H]2N: ΔE = 5 ± 3 kJ/mol, Ea = 245 ± 3 kJ/mol
- CC/C(=C/C=S)CNC=N: ΔE = 22 ± 3 kJ/mol, Ea = 300 ± 3 kJ/mol
- CCC1=CN2SC[C@H]1[C@@H]2N: ΔE = 17 ± 3 kJ/mol, Ea = 323 ± 9 kJ/mol

---

Reactions of CC(C)(N)N1CC1=O
- CC(C)=N.OC1=NC1: ΔE = 112 ± 2 kJ/mol, Ea = 109 ± 2 kJ/mol
- C=C(C)N.CN=C=O: ΔE = -56 ± 2 kJ/mol, Ea = 197 ± 2 kJ/mol

---

Reactions of CC(C)([SiH3])SC(F)N=S
- CC1(C)[SiH2][NH+]([S-])C(F)S1: ΔE = -152 ± 9 kJ/mol, Ea = 108 ± 9 kJ/mol
- CC(C)([SiH3])S/C(F)=N\S: ΔE = -98 ± 9 kJ/mol, Ea = 209 ± 9 kJ/mol  ([1,3] hydrogen shift)
- C=C(C)[SiH3].FC(S)N=S: ΔE = 93 ± 9 kJ/mol, Ea = 258 ± 9 kJ/mol

---

Reactions of CCC(CC(N)N)C(C)=N
- CCC(CC=N)C(C)=N.N: ΔE = 53 ± 3 kJ/mol, Ea = 226 ± 3 kJ/mol  (loss of ammonia)
- CCC(/C=C/N)C(C)=N.N: ΔE = 63 ± 3 kJ/mol, Ea = 296 ± 3 kJ/mol  (loss of ammonia)
- C.CC[C@H]1C[C@@H](N)NC1=N: ΔE = -14 ± 3 kJ/mol, Ea = 359 ± 3 kJ/mol  (loss of methane)
- C.CCC(C#N)CC(N)N: ΔE = 14 ± 3 kJ/mol, Ea = 435 ± 3 kJ/mol  (loss of methane)

---

Reactions of C=C(O)C(F)F
- CC(=O)C(F)F: ΔE = -39 ± 2 kJ/mol, Ea = 264 ± 2 kJ/mol  ([1,3] hydrogen shift)
- O/C(=C\F)CF: ΔE = 37 ± 2 kJ/mol, Ea = 309 ± 2 kJ/mol  ([1,3] shift of a group)
- O[C@]1(F)C[C@H]1F: ΔE = 74 ± 2 kJ/mol, Ea = 323 ± 2 kJ/mol
- C#CC(F)F.O: ΔE = 143 ± 2 kJ/mol, Ea = 349 ± 2 kJ/mol  (loss of water)
- C=C=C(F)F.O: ΔE = 164 ± 2 kJ/mol, Ea = 397 ± 2 kJ/mol  (loss of water)

---

Reactions of C=C=C(Br)C(=C)C(=C)C
- C=C(C)C1=C(Br)C(=C)C1: ΔE = -56 ± 3 kJ/mol, Ea = 139 ± 3 kJ/mol  (ring closure (ring of 4))
- C=C=C(Br)C1=C(C)CC1: ΔE = 17 ± 3 kJ/mol, Ea = 170 ± 3 kJ/mol  (ring closure (ring of 4))
- C#C/C(Br)=C(\C)C(=C)C: ΔE = 1 ± 3 kJ/mol, Ea = 210 ± 3 kJ/mol  ([1,5] hydrogen shift)
- C#CC1(Br)C(=C)C1(C)C: ΔE = 87 ± 3 kJ/mol, Ea = 231 ± 3 kJ/mol

---

Reactions of C[C@]1(C#N)CN[C@@H](S)O1
- C[C@]1(C#N)C[NH2+][C@@H]([S-])O1: ΔE = 102 ± 3 kJ/mol, Ea = 137 ± 3 kJ/mol  ([1,3] hydrogen shift)
- CC(O)(C#N)CNC=S: ΔE = -35 ± 3 kJ/mol, Ea = 158 ± 3 kJ/mol
- CC(O)(C#N)C/N=C/S: ΔE = 3 ± 3 kJ/mol, Ea = 207 ± 3 kJ/mol

---

Reactions of CN1NSC1=O.C[C@]1(O)O[C@@H]1S
- CNNSC(=O)S[C@H]1O[C@]1(C)O: ΔE = -56 ± 4 kJ/mol, Ea = 130 ± 4 kJ/mol
- CN(NS)C(=O)O[C@@]1(C)O[C@@H]1S: ΔE = -84 ± 4 kJ/mol, Ea = 161 ± 4 kJ/mol

---

Reactions of C/C(F)=C(/SN)C(=O)CCCl
- C=C(F)/C(SN)=C(\O)CCCl: ΔE = 30 ± 3 kJ/mol, Ea = 126 ± 3 kJ/mol  ([1,5] hydrogen shift)

---

Reactions of C[C@H]1COC(=S)[C@H]1[C@H](N)[SiH3]
- CC1C=C(S)OC1.N=C[SiH3]: ΔE = 153 ± 3 kJ/mol, Ea = 180 ± 3 kJ/mol
- C[C@H]1CO[SiH2][C@@H](N)[C@@H]1C=S: ΔE = -103 ± 3 kJ/mol, Ea = 235 ± 3 kJ/mol
- CC1COC(=S)/C1=C/[SiH3].N: ΔE = 35 ± 3 kJ/mol, Ea = 236 ± 3 kJ/mol  (loss of ammonia)
- C[C@@H](CO)[C@H]1C(=S)N[C@@H]1[SiH3]: ΔE = 47 ± 3 kJ/mol, Ea = 244 ± 3 kJ/mol
- C[C@@H](CO)C(=C=S)[C@H](N)[SiH3]: ΔE = 100 ± 3 kJ/mol, Ea = 337 ± 3 kJ/mol
- C[C@@H](C=O)[C@@H](C=S)[C@H](N)[SiH3]: ΔE = 77 ± 3 kJ/mol, Ea = 347 ± 3 kJ/mol

---

Reactions of CC1=NC(=O)CNC1
- CC1C[NH+]=CC([O-])=N1: ΔE = 124 ± 2 kJ/mol, Ea = 272 ± 2 kJ/mol  (hydrogen shift)
- C=NCC(C)N=C=O: ΔE = 14 ± 2 kJ/mol, Ea = 286 ± 2 kJ/mol
- CC1=CNCC(O)=N1: ΔE = -2 ± 2 kJ/mol, Ea = 291 ± 3 kJ/mol  ([1,5] hydrogen shift)
- CC1=NC(O)=CNC1: ΔE = 37 ± 2 kJ/mol, Ea = 295 ± 3 kJ/mol  ([1,3] hydrogen shift)
- C=C1CNCC(O)=N1: ΔE = 14 ± 2 kJ/mol, Ea = 321 ± 3 kJ/mol  ([1,5] hydrogen shift)